Calculated relative energies of isomers, eV (gas phase, no zero-point energy; best shapes found; machine-learned potential, ±0.03 eV)

| isomer | energy |
|---|---|
| C=C=C(/C=C/C)/C=N/C | 0.00 |
| C=C=C(/C=N\C)/C=C/C | 0.06 |
| C=C1C(/C=C/C)=CN1C | 0.08 |

| isomer | energy |
|---|---|
| CC1CC2(C)C[BH-]([NH2+]2)C1F | 0.00 |
| C[C@H]1C[C@](C)(N)CB[C@@H]1F | 0.57 |
| C/C=C/C(C)(N)CBCF | 1.48 |